Calculated relative energies of isomers, kcal/mol (electronic energies, gas phase; best shapes found)

isomer,energy
CCC(C)(C)/C(C)=N/O,0.0
CCC(C)(C)/C(C)=[NH+]/[O-],12.4 ± 0.6
CCC(C)(C)C(C)N=O,19.0 ± 0.6

isomer,energy
CC(C)C(C)(N)C#N,0.0
CC1(C)C(=N)C1(C)N,39.3 ± 0.6
CC(=[NH2+])C([NH-])=C(C)C,44.3 ± 0.6

isomer,energy
S=C1CCN1,0.0
N=CCC=S,8.8 ± 0.3
SC1=NCC1,12.7 ± 0.3
SC1=CCN1,24.2 ± 0.4
C=[NH+]C(=C)[S-],27.9 ± 0.4
[S-]C1=CC[NH2+]1,31.5 ± 0.3

isomer,energy
C=C1C=C(O)C1=C,0.0
C=C=CC(O)=C=C,21.6 ± 0.3
C#CC1C(C)=C1O,39.3 ± 0.3

isomer,energy
C/C=C\C(=C/C=N)SN,0.0
C=NCC(=C=CC)SN,24.6 ± 0.6
CC=C=C(SN)C1CN1,33.2 ± 0.6
C/C=C\[C-]([S+]=N)C1CN1,35.9 ± 0.6
C=[NH+][CH-]C(=C=CC)SN,48.3 ± 0.6

isomer,energy
CC1OCOC=C1CBr,0.0
CO/C(C)=C(\C=O)CBr,4.9 ± 0.6
BrC[C@]12COCO[C@H]1C2,14.5 ± 0.6
C[C@H]1O[C@H]2OC[C@]21CBr,22.6 ± 0.6

isomer,energy
CC1=NC(Cl)CCC1,0.0
CC1(Cl)CCCC=N1,1.6 ± 0.6
ClCC1CCCC=N1,5.5 ± 0.6
[C-]#[N+]C(C)(Cl)CCC,22.5 ± 0.6

isomer,energy
NCC(F)C(N)=S,0.0
NCC(N)C(F)=S,15.9 ± 0.5
NC[C@]1(N)S[C@H]1F,16.5 ± 0.5
NC/C(N)=C(/F)S,17.8 ± 0.5
N=C(CN)C(F)S,17.9 ± 0.5

isomer,energy
C=C/C=N\C(C)=N\C,0.0
CC=C=N/C(C)=N/C,7.8 ± 0.6
C#C/N=C(/C)N(C)C,21.5 ± 0.6
CN/C(C)=N\C1=CC1,27.8 ± 0.6

isomer,energy
CC(C(=O)CN)N(C)P,0.0
C[C@H]1N(C)P[C@]1(O)CN,2.9 ± 0.6
C/C(=C(\O)CN)N(C)P,6.4 ± 0.6